Isomers, calculated energies in kcal/mol (gas phase, no zero-point energy; best shapes found; machine-learned potential, ±0.7 kcal/mol)

CC1(CN)NCCO1 < C/C(CN)=N\CCO < C/C(=C\N)NCCO < CC1(NCCO)CN1
0, 6, 12, 22

---

N/C(C=S)=C1/CON=C1Cl < ClC1=NOCC1C1=CSN1 < [NH-]/[S+]=C\C=C1\CON=C1Cl ≈ NSC=C=C1CON=C1Cl < [NH-]/[S+]=C/C=C1/CON=C1Cl < NS/C=C1/C/C1=C(/Cl)N=O
0, 24, 28, 28, 31, 60

---

C/C=C/c1cccc(C[SiH3])c1 < C=CCc1cccc(C[SiH3])c1 < [SiH3]Cc1cccc(C2CC2)c1 < [SiH3]CC1=CC2=CCCC1C=C2
0, 5, 9, 62

---

OOc1cccc(CC2CC2)c1 < OOC1=CCC=C2C[C@H]3C[C@H]3[C@H]21 < OO[C@H]1C=C[C@H]2C(=C1)C[C@H]1C[C@H]12
0, 14, 17